Dissociation: 4 computed examples (gas phase, electronic energies; products in contact)

barrier, reaction energy in kcal/mol
- CCCCC(C)(N)Br → CCCCC(C)=[NH2+].[Br-]: 15.8 ± 0.6, +5.3 ± 0.6
- C=C(CC)N(C)O/C(C)=C\N → C=C(CC)[N-]C.CC(=O)C=[NH2+]: 19.8 ± 0.8, +1.9 ± 2.2
- CCC(C)N(ONC)C1=NC1 → CCC(C)/N=C1/C[N-]1.C[NH+]=O: 22.5 ± 2.1, +18.3 ± 2.1
- C=CC(N)SC(Cl)=C=S → C=CC=[NH2+].S=C=C([S-])Cl: 32.1 ± 0.8, +21.9 ± 0.7